Calculated reactions, lowest barriers found (gas phase, no zero-point energy; products apart; closed-shell steps only)

# CC[Si](C)(C)CS

| product | barrier (kcal/mol) | reaction energy (kcal/mol) |
|---|---|---|
| C.CC[Si]1(C)CS1 | 60.6 ± 0.5 | 8.4 ± 0.5 |
| C=S.CC[SiH](C)C | 66.1 ± 0.5 | 35.9 ± 0.5 |
| CCC[Si](C)(C)S | 73.7 ± 0.5 | -19.8 ± 0.5 |
| CC[Si](C)(S)CC | 73.8 ± 0.5 | -17.1 ± 0.5 |
| C=[Si](C)CC.CS | 90.5 ± 0.5 | 53.2 ± 0.5 |
| CC=[Si](C)C.CS | 92.2 ± 0.6 | 52.5 ± 0.5 |
| C.C=[Si](CC)CS | 94.5 ± 0.5 | 53.2 ± 0.5 |
| C[Si]1(C)CCSC1.[H][H] | 95.0 ± 2.1 | 18.1 ± 0.5 |

# CC1=COC(=N)C(C)C=C1

| product | barrier (kcal/mol) | reaction energy (kcal/mol) |
|---|---|---|
| CC1=CC=C(C)C(=N)OC1 | 31.8 ± 0.7 | -0.6 ± 0.7 |
| C/C(C=O)=C/[C@H]1C(=N)[C@@H]1C | 54.8 ± 0.7 | 33.5 ± 0.7 |
| C[C@H](C#N)/C=C\[C@H](C)C=O | 58.4 ± 0.7 | 0.6 ± 0.7 |
| CC1=CC=CC(=N)OC1C | 64.2 ± 0.7 | 0.6 ± 0.7 |

# CC(=S)[C@@H]1C[C@@H](C)C1

| product | barrier (kcal/mol) | reaction energy (kcal/mol) |
|---|---|---|
| C=C(C)C/C=C(/C)S | 46.3 ± 2.1 | -2.4 ± 0.6 |
| C[C@H]1C[C@H]2[C@@H]1S[C@@H]2C | 72.6 ± 2.1 | 2.1 ± 0.6 |
| CC1C=CC1.CC=S | 73.7 ± 0.6 | 33.6 ± 0.6 |

# O=CC1(C(=O)Br)CC1

| product | barrier (kcal/mol) | reaction energy (kcal/mol) |
|---|---|---|
| O=C(Br)C1=COCC1 | 43.6 ± 0.6 | -10.0 ± 0.6 |
| O=CC1=C(Br)OCC1 | 47.2 ± 0.6 | 2.1 ± 0.6 |
| O=CC1(Br)CCC1=O | 58.2 ± 0.6 | 5.2 ± 0.6 |
| O=COC(Br)=C1CC1 | 63.6 ± 0.6 | 28.0 ± 0.6 |